Easiest reactions found, calculated (gas phase, electronic energies; relative to separate molecules; products apart, ions in contact; closed-shell steps only; machine-learned potential)

C=C1CCC(CC)C1=S

| product | barrier (kcal/mol) | reaction energy (kcal/mol) | kind |
|---|---|---|---|
| C=C(C=S)CC/C=C/C | 61.2 ± 0.6 | 19.8 ± 0.6 |  |
| C=CCCC(=C=S)CC | 69.6 ± 0.6 | 25.9 ± 0.6 |  |

C=C(S)C(C)F.CC[C@@H]1C[C@@H]1S

| product | barrier (kcal/mol) | reaction energy (kcal/mol) | kind |
|---|---|---|---|
| CC[C@@H]1C[C@@H]1S[C@](C)(S)[C@@H](C)F | 41.7 ± 2.2 | -21.1 ± 0.8 | addition |
| CC[C@@H]1C[C@@H]1SC[C@@H](S)[C@@H](C)F | 55.5 ± 0.8 | -23.2 ± 0.8 | addition |

C=NC(=S)C(C)(N)O

| product | barrier (kcal/mol) | reaction energy (kcal/mol) | kind |
|---|---|---|---|
| CC(N)(O)C1=NCS1 | 24.3 ± 0.6 | -1.2 ± 0.6 | ring closure (ring of 4) |
| CC(=N)O.CN=C=S | 32.9 ± 0.6 | -7.0 ± 0.6 |  |
| CC(N)=O.CN=C=S | 33.7 ± 0.6 | -17.6 ± 0.6 |  |
| C=C(N)O.CN=C=S | 38.9 ± 0.6 | 6.1 ± 0.6 |  |
| C=NC(=S)C(C)=O.N | 40.8 ± 0.6 | 11.9 ± 0.6 | loss of ammonia |
| C=NC(=S)C(C)=N.O | 55.7 ± 0.6 | 13.2 ± 0.6 | loss of water |

CN1CC1=C=O

| product | barrier (kcal/mol) | reaction energy (kcal/mol) | kind |
|---|---|---|---|
| C=C=NC.[C-]#[O+] | 31.7 ± 0.5 | -27.9 ± 0.4 | loss of carbon monoxide |
| C=NCC=C=O | 53.6 ± 2.0 | -30.7 ± 0.4 |  |
| C=NCC#CO | 55.5 ± 0.4 | 1.2 ± 0.4 |  |

C=C[C@@]1(CS)[C@H]2CN1N2

| product | barrier (kcal/mol) | reaction energy (kcal/mol) | kind |
|---|---|---|---|
| C=C/C(=C\NN=C)CS | 37.9 ± 0.6 | -48.4 ± 0.6 |  |

ClCBr.O=C(F)CC=S

| product | barrier (kcal/mol) | reaction energy (kcal/mol) | kind |
|---|---|---|---|
| F.O=C(CC=S)C(Cl)Br | 67.7 ± 0.6 | 3.5 ± 0.6 |  |

C=C/C(S)=C/C.N=C(Cl)C=C=O

| product | barrier (kcal/mol) | reaction energy (kcal/mol) | kind |
|---|---|---|---|
| C/C=C(\S)C1CC(=O)C=C(Cl)N1 | 24.8 ± 0.9 | -38.6 ± 0.8 | [4+2] cycloaddition |

COCC(S)Br.O=C(F)/N=N\C(O)=[NH+]/[O-]

| product | barrier (kcal/mol) | reaction energy (kcal/mol) | kind |
|---|---|---|---|
| COCC(=[SH+])Br.[O-]N/C(O)=N\N=C(\O)F | 39.1 ± 2.3 | 19.6 ± 2.3 | hydrogen transfer between molecules |